Computed reactions and barriers (electronic energies, gas phase; reactants and products apart; machine-learned potential, ±0.6 kcal/mol)

COCC[CH:1]=[CH2:2].O[BH2:3]>>COCC[CH:1]([CH3:2])[BH:3]O
broken B3–H4; formed C1–B3, C2–H4
barrier 16.6 kcal/mol   energy change -34.2 kcal/mol

B[OH:3].COCC[CH:1]=[CH2:2]>>B[O:3][CH:1](CCOC)[CH3:2]
broken O3–H4; formed C1–O3, C2–H4
barrier 50.0 kcal/mol   energy change -17.7 kcal/mol

B[OH:3].COCC[CH:1]=[CH2:2]>>B[O:3][CH2:2][CH2:1]CCOC
broken O3–H4; formed C1–H4, C2–O3
barrier 55.7 kcal/mol   energy change -14.4 kcal/mol

COC[CH:1](C)C.O[BH2:2]>>COC[C:1](C)(C)[BH:2]O.[H:3][H:4]
broken C1–H3, B2–H4; formed C1–B2, H3–H4
barrier 44.2 kcal/mol   energy change 4.0 kcal/mol

CC(C)CO[CH3:1].O[BH2:2]>>CC(C)CO[CH2:1][BH:2]O.[H:3][H:4]
broken C1–H3, B2–H4; formed C1–B2, H3–H4
barrier 45.2 kcal/mol   energy change 3.2 kcal/mol

CO[CH2:1]C(C)C.O[BH2:2]>>CO[CH:1](C(C)C)[BH:2]O.[H:3][H:4]
broken C1–H3, B2–H4; formed C1–B2, H3–H4
barrier 45.4 kcal/mol   energy change 2.6 kcal/mol

B[OH:2].CO[CH2:1]C(C)C>>B[OH:2].CO[C:1]C(C)C.[H:3][H:5]
broken C1–H3, C1–H4, O2–H5; formed H3–H5, H4–O2
barrier 83.4 kcal/mol   energy change 75.2 kcal/mol